Easiest calculated reactions found for NC/C=C/C=O, by partner (gas phase, no zero-point energy; relative to separate molecules; ±3 kJ/mol)

barrier and reaction energy in kJ/mol
nitrone → CN1C[C@@H](C=O)[C@H](CN)O1   41   -124
methanethiol → CSC(/C=C\O)CN   75   -67
1-methoxybutadiene → C=C[C@@H]1[C@@H](OC)OC=C[C@@H]1CN   115   -105
trimethylphosphine → CP(C)CC(/C=C\O)CN   212   -42